Addition, calculated barrier and reaction energy (electronic energies, gas phase; relative to separate molecules; ±3 kJ/mol)

barrier, reaction energy in kJ/mol
CC(=O)O.O=CCC(=O)F>>CC(O)(O)O/C=C/C(=O)F  127  17
CCO.O=C(F)CO>>CCOC(O)(F)CO  143  -38
C1=CCC=C1.O=C(F)CBr>>OC(F)(CBr)C1C=CC=C1  148  -51
CC(=O)O.O=C(F)CS>>CC(O)(O)SCC(=O)F  159  3
C=COC.NC(=O)CC(=O)F>>COC(C)OC(=N)CC(=O)F  161  -27
C=P.O=C(F)CB(O)O>>O=C(F)CB(O)OCP  203  -54